Lowest calculated barriers found (electronic energies, gas phase; relative to separate molecules; from a machine-learned potential, ±0.5 kcal/mol)

# C#CC(C)(C)C.C1=CCC=C1
* CC(C)(C)C1=C[C@H]2C=C[C@@H]1C2, Ea = 25.0 kcal/mol; energy change -32.4 kcal/mol

* * *

# C#CC(=O)O.C=C/C=C/OC
* COC1C=CCC=C1C(=O)O, Ea = 16.9 kcal/mol; energy change -61.9 kcal/mol
* C=C(CC=C=COC)C(=O)O, Ea = 42.4 kcal/mol; energy change -26.6 kcal/mol
* C/C=C/C(C#CC(=O)O)OC, Ea = 59.3 kcal/mol; energy change -20.7 kcal/mol